Lowest calculated barriers found (gas phase, no zero-point energy; products apart)

**COC(=C=N)N(C)S**

| product | barrier (kcal/mol) | reaction energy (kcal/mol) | kind |
|---|---|---|---|
| COC(=C=[NH2+])N(C)[S-] | 15 ± 1 | 4 ± 1 | [1,5] hydrogen shift |
| CO/C(C=N)=[N+](\C)[S-] | 19 ± 1 | -18 ± 1 | [1,4] hydrogen shift |
| C/N=C(/C#N)OC.S | 31 ± 2 | -31 ± 1 | loss of hydrogen sulfide |